Lowest calculated barriers found (gas phase, electronic energies; closed-shell steps only; machine-learned potential)

Reactions of BrC1=C=CNCC12CC2

| product | barrier (kcal/mol) | reaction energy (kcal/mol) | kind |
|---|---|---|---|
| N=CC1=C(Br)C2(CC2)C1 | 80.8 ± 2.1 | -20.7 ± 0.7 | [1,3] shift of a group |
| CCC1=C(Br)C#CNC1 | 87.8 ± 0.6 | 17.2 ± 0.6 |  |